Computed reactions, easiest found (electronic energies, gas phase; ±0.2 kcal/mol)

C=C(C)CC[O-]
- C=C([CH2-])CCO: barrier 11.2 kcal/mol, ΔE 6.1 kcal/mol  ([1,5] hydrogen shift)
- [CH-]=C(C)CCO: barrier 19.1 kcal/mol, ΔE 18.2 kcal/mol  ([1,5] hydrogen shift)
- C[C-]1CCOC1: barrier 26.7 kcal/mol, ΔE 24.5 kcal/mol  (ring closure (ring of 5))
- C=C(C)[CH-]CO: barrier 31.9 kcal/mol, ΔE 6.0 kcal/mol  ([1,3] hydrogen shift)
- C=C(C)C[CH-]O: barrier 58.7 kcal/mol, ΔE 34.4 kcal/mol  ([1,2] hydrogen shift)